Loss of hydrogen, calculated (gas phase, electronic energies; products apart, ions in contact; closed-shell steps only; from a machine-learned potential, ±0.5 kcal/mol)

barrier, reaction energy in kcal/mol
- CCC(C)(C)/C=N/O → CCC(C)(C)C#[N+][O-].[H][H]: 68, +41
- O/C=C1\CC1(Br)CCl → O=CC1=CC1(Br)CCl.[H][H]: 78, +41
- O=C(CO)C(O)O → O=C(O)C(=O)CO.[H][H]: 91, +14
- CC1CN(C)CN1 → CC1=NCN(C)C1.[H][H]: 99, +23
- CC(O)(F)[SiH3] → CC1(F)O[SiH2]1.[H][H]: 67, +24
- CC1=C(N)C[C@](C)(S)[C@H]1N → CC1=C(N)CC(C)([S-])C1=[NH2+].[H][H]: 51, +30
- C[SH+]C(C)(C)C → C=[S+]C(C)(C)C.[H][H]: 69, +40
- C[SiH2]C(N)=S → C=[SiH]C(N)=S.[H][H]: 91, +57
- CNC/C(C)=C(/C)[SiH2]N → CC1=C(C)[SiH](N)N(C)C1.[H][H]: 39, -9
- C[Si](C)(Cl)CCCO → C[Si](C)(Cl)CCC=O.[H][H]: 91, +23